Easiest reactions found, calculated (electronic energies, gas phase; products apart)

Start: C=C[C@@H](N=C)[C@@]1(S)[C@H](C)[C@H]1N
1. C=C[C@H]1NCS[C@@]12[C@H](C)[C@H]2N; activation energy 31 ± 1 kcal/mol, reaction energy -14 ± 1 kcal/mol
2. C#N.C/C=C/[C@@]1(S)[C@H](C)[C@H]1N; activation energy 44 ± 1 kcal/mol, reaction energy -2 ± 1 kcal/mol
3. C=C[C@H]1NCN[C@@H]2[C@@H](C)[C@@]21S; activation energy 55 ± 1 kcal/mol, reaction energy -7 ± 1 kcal/mol
4. C=C[C@@H](N=C)[C@@H](S)[C@H](C)C=N; activation energy 55 ± 2 kcal/mol, reaction energy -10 ± 1 kcal/mol
5. C=N[C@@H]1[C@H](C)N[C@@H]2[C@@H](C)[C@]12S; activation energy 60 ± 1 kcal/mol, reaction energy -14 ± 1 kcal/mol
6. C=C/C=N/C.CC1=C(S)C1N; activation energy 63 ± 1 kcal/mol, reaction energy 34 ± 1 kcal/mol
7. C[C@@H]1[C@@H](N)[C@@]1(S)C1=NCCC1; activation energy 66 ± 1 kcal/mol, reaction energy -28 ± 1 kcal/mol
8. C=C[C@@H](N=C)[C@](S)(C=N)CC; activation energy 84 ± 1 kcal/mol, reaction energy -10 ± 1 kcal/mol